Calculated reactions (gas phase, no zero-point energy; closed-shell steps only; machine-learned potential)

{
  "reactant": "C[C@H]1CCNCO[C@H]1C",
  "reactions_kj_mol": [
    {
      "product": "C=C[C@H](C)[C@H](C)OCN",
      "barrier": 313,
      "error": 3
    },
    {
      "product": "C=NCOC(C)C(C)C",
      "barrier": 442,
      "error": 3
    },
    {
      "product": "C=COCNCCCC",
      "barrier": 485,
      "error": 3
    }
  ]
}

---

{
  "reactant": "CP1CC[C@]12C[C@@]2(C)Br",
  "reactions_kj_mol": [
    {
      "product": "C/P=C1\\CC1(C)Br.C=C",
      "barrier": 285,
      "error": 9,
      "type": "retro-[2+2] cycloaddition"
    },
    {
      "product": "C=C1CC1(C)Br.C=PC",
      "barrier": 291,
      "error": 9,
      "type": "retro-[2+2] cycloaddition"
    },
    {
      "product": "C/P=C/C[C@H]1C[C@@]1(C)Br",
      "barrier": 327,
      "error": 9
    }
  ]
}

---

{
  "reactant": "C[SiH2][C@](N)(C=N)[C@](C)(F)Br",
  "reactions_kj_mol": [
    {
      "product": "C=C(Br)C(N)(C=N)[SiH2]C.F",
      "barrier": 232,
      "error": 3,
      "type": "loss of hydrogen fluoride"
    },
    {
      "product": "C[Si@H](N)[C@@H](C=N)[C@](C)(F)Br",
      "barrier": 303,
      "error": 3
    },
    {
      "product": "CC(F)(Br)C(N)=C=N.C[SiH3]",
      "barrier": 306,
      "error": 3
    },
    {
      "product": "CC(F)Br.C[SiH2]C(=N)C=N",
      "barrier": 436,
      "error": 3
    }
  ]
}

---

{
  "reactant": "C/C=C1/BCNC1",
  "reactions_kj_mol": [
    {
      "product": "C/C=C1/[BH2-]C[NH+]=C1",
      "barrier": 196,
      "error": 2,
      "type": "hydrogen shift"
    },
    {
      "product": "B/C(=C/C)CN=C",
      "barrier": 235,
      "error": 2
    },
    {
      "product": "C=CC1=[BH-]C[NH2+]C1",
      "barrier": 240,
      "error": 2,
      "type": "[1,5] hydrogen shift"
    }
  ]
}

---

{
  "reactant": "COC#C[C@H]1OC(C)(C)[C@H]1O",
  "reactions_kj_mol": [
    {
      "product": "COC=C=COC(C)(C)C=O",
      "barrier": 134,
      "error": 2
    },
    {
      "product": "CC(C)=CO.COC#CC=O",
      "barrier": 251,
      "error": 2,
      "type": "retro-[2+2] cycloaddition"
    },
    {
      "product": "CC(C)=O.COC#C/C=C\\O",
      "barrier": 253,
      "error": 9,
      "type": "retro-[2+2] cycloaddition"
    },
    {
      "product": "COC#CCOC(C)(C)C=O",
      "barrier": 340,
      "error": 2
    },
    {
      "product": "COC#C/C=C(\\O)C(C)(C)O",
      "barrier": 409,
      "error": 2
    }
  ]
}

---

{
  "reactant": "CCC1=C2CCC2(C)O1",
  "reactions_kj_mol": [
    {
      "product": "CCC(=O)C1=C(C)CC1",
      "barrier": 72,
      "error": 2,
      "type": "ring opening"
    },
    {
      "product": "C=C.CCC#CC(C)=O",
      "barrier": 316,
      "error": 2,
      "type": "loss of ethylene"
    }
  ]
}